Addition, calculated (gas phase, electronic energies; relative to separate molecules; closed-shell steps only; machine-learned potential, ±4 kJ/mol)

barrier, reaction energy in kJ/mol
CC(=O)NS.CSC1=NC1 → C=C(NS)OC1(SC)CN1: 160, 22
C/C=C1/CC1=N.SN1[C@@H]2C[C@@]21S → C[C@H](C1=C(N)C1)[C@@H]1[C@H]2N(S)[C@@]12S: 217, -98
C#COC(C)Cl.CC(C)C(=N)Cl → C=C(/N=C(\Cl)C(C)C)OC(C)Cl: 248, -194
C=C1PC(=C)S1.N/N=C(/O)CF → C=C1PC(CN/N=C(/O)CF)S1: 322, -71
C/C=C(\S)OC.CC(P)=C=O → COC(=S)[C@@H](C)C(=O)[C@H](C)P: 87, -171
C/N=C1\CNO1.NC#CS → C=NC1(/C(N)=C/S)CNO1: 138, -166
C1=COPC1.CNC(O)=C=O → CNC(=O)C(=O)C1CCPO1: 73, -289
C[C@@]1(O)N[C@@H]1N.OCC1NC1=S → CC1(O)C(N)[NH+]1C1([S-])NC1CO: 32, -47
C=CC(C)N1OS1.FOC1CC=N1 → C[C@@H](CC[C@H]1CC(OF)=N1)N1OS1: 175, -143